Calculated reactions, lowest barriers found (gas phase, electronic energies; relative to the pair in contact; products in contact; closed-shell steps only; machine-learned potential)

Start: CN(C)/C=C/C(F)F.[NH4+]

| product | barrier (kcal/mol) | reaction energy (kcal/mol) |
|---|---|---|
| C[N+](C)=C/C=C/F.F.N | 4.4 ± 0.6 | -12.0 ± 0.6 |
| C[N+](C)=C/C=C\F.F.N | 5.7 ± 0.6 | -6.6 ± 0.6 |
| C[N+](C)=CCC(F)F.N | 6.1 ± 0.6 | -4.0 ± 0.7 |

Start: COC/C=C\N(C)C.[N-]=[N+]=[N-]

| product | barrier (kcal/mol) | reaction energy (kcal/mol) |
|---|---|---|
| C=C[CH-]N(C)C.C=O.[N-]=[N+]=N | 69.4 ± 2.1 | 65.4 ± 2.1 |

Start: CN(C)/C=C/CC(=O)O.[N-]=[N+]=[N-]

| product | barrier (kcal/mol) | reaction energy (kcal/mol) |
|---|---|---|
| CN(C)/C=C/CC(=O)[O-].[N-]=[N+]=N | 1.6 ± 0.9 | 1.2 ± 0.8 |
| CN(C)/C=C/CN=[N+]=[N-].O=[C-]O | 73.6 ± 0.8 | 53.4 ± 0.8 |

Start: CN(C)/C=C/CO.[N-]=[N+]=[N-]

| product | barrier (kcal/mol) | reaction energy (kcal/mol) |
|---|---|---|
| CN(C)[C@@H]1[N-]N=N[C@H]1CO | 34.2 ± 0.7 | 1.4 ± 0.8 |
| CN=[N+]=[N-].C[N-]/C=C/CO | 53.1 ± 0.7 | 35.3 ± 0.7 |

Start: CC/C=C/N(C)C.[Br-]

| product | barrier (kcal/mol) | reaction energy (kcal/mol) |
|---|---|---|
| CBr.CC/C=C/[N-]C | 53.7 ± 0.6 | 50.2 ± 0.6 |
| C=CCC.C=NC.[Br-] | 113.2 ± 0.6 | 12.7 ± 0.6 |

Start: C=C/C=C/N(C)C.[Br-]

| product | barrier (kcal/mol) | reaction energy (kcal/mol) |
|---|---|---|
| C=C/C=C/[N-]C.CBr | 45.9 ± 0.6 | 40.8 ± 0.6 |